Computed activation energies (gas phase, no zero-point energy; closed-shell steps only; from a machine-learned potential)

# CC(N)N(C)C/C=C\N

| product | barrier (kJ/mol) | kind |
|---|---|---|
| CC=N.CNC/C=C\N | 235 ± 3 |  |
| C.CN(C=N)C/C=C\N | 358 ± 9 | loss of methane |